Computed reactions and their energies (gas phase, electronic energies; products apart; ±3 kJ/mol)

product, reaction energy (kJ/mol)

From CC1(OPO)OC1=N
CC(=O)C(N)=O.O=P	-9

* * *

From CC(O)(CN)N(O)CBr
CC(=O)CN.ONCBr	47
CC(O)(CN)/N=C/Br.O	-114  (loss of water)
CC(O)(CN)/N=C\Br.O	-97  (loss of water)